[1,3] hydrogen shift, calculated reaction energy and barrier (electronic energies, gas phase; closed-shell steps only)

(reaction energy, barrier; kcal/mol)
O=C(O)CSCc1ccc(Cl)cc1 | OC(O)=CSCc1ccc(Cl)cc1 | 17.8 ± 0.9 | 69.2 ± 0.9
CS(=O)(=O)CSCC(F)F | CS(=O)(O)=CSCC(F)F | 40.0 ± 0.7 | 61.6 ± 0.7
CC(=O)CC1C=C1C#N | C/C(O)=C/C1C=C1C#N | 9.1 ± 0.6 | 70.9 ± 0.7
C[Si](C)(C)C1C=C1N | C[Si](C)(C)C1CC1=N | -18.0 ± 0.6 | 74.1 ± 0.6
C=C=C/N=N/CC | C=C=C=NNCC | 9.7 ± 0.5 | 60.1 ± 0.5
CCCC(C)C=O | CCC/C(C)=C\O | 7.1 ± 0.3 | 73.3 ± 0.3